[R]C(=C)C1CC1 ([1,3] shift of a group): computed barriers for 5 substituents R (gas phase, no zero-point energy; closed-shell steps only; lowest routes found)

R = methylthio: C=C(SC)C1CC1 → CSC1=CCCC1

R,barrier / kcal/mol,reaction energy / kcal/mol
methylthio,54 ± 2,-24 ± 1
trimethylsilyl,53 ± 2,-25 ± 1
fluoromethyl,52 ± 2,-24 ± 1
methylsulfinyl,57 ± 2,-23 ± 1
bromo,53 ± 2,-23 ± 1